Easiest reactions found, calculated (electronic energies, gas phase; reactants and products apart; closed-shell steps only)

C/C=N/C.CC1(N)C=C1

| product | barrier (kcal/mol) | reaction energy (kcal/mol) | kind |
|---|---|---|---|
| CNC(C)NC1(C)C=C1 | 44.5 ± 0.7 | -10.5 ± 0.6 | addition |

CC(O)SCO.N#C[C@@H]1C[C@H]1O

| product | barrier (kcal/mol) | reaction energy (kcal/mol) | kind |
|---|---|---|---|
| C[C@H](OC(=N)[C@@H]1C[C@H]1O)SCO | 50.8 ± 0.8 | -7.6 ± 0.8 | addition |
| C[C@H](O)SCOC(=N)[C@@H]1C[C@H]1O | 51.1 ± 0.8 | -6.8 ± 0.8 | addition |

O=C=C(/C=C/F)C(=O)O

| product | barrier (kcal/mol) | reaction energy (kcal/mol) | kind |
|---|---|---|---|
| O=C(O)C1=CC(F)C1=O | 31.8 ± 0.6 | 9.2 ± 0.6 | ring closure (ring of 4) |
| O=C=O.OC#C/C=C/F | 55.1 ± 0.6 | 28.8 ± 0.6 | loss of carbon dioxide |
| O=C1C2=C(O)O[C@@H](F)[C@H]12 | 68.1 ± 0.7 | 52.9 ± 0.7 |  |
| O=C1C(=C(O)O)/C1=C\F | 78.6 ± 0.6 | 54.7 ± 0.6 |  |

CO/C(CCCO)=N/CC(=O)O

| product | barrier (kcal/mol) | reaction energy (kcal/mol) | kind |
|---|---|---|---|
| C=NC(CCCO)OC.O=C=O | 67.3 ± 0.8 | 8.3 ± 0.8 | loss of carbon dioxide |
| CO[C@@]1(CCCO)N=C[C@@H](O)O1 | 67.3 ± 0.8 | 16.9 ± 0.8 |  |
| C=CC/C(=N\CC(=O)O)OC.O | 73.8 ± 0.8 | 13.8 ± 0.8 | loss of water |
| CO/C(CCCO)=N/C=C(O)O | 74.6 ± 0.8 | 17.9 ± 0.8 | [1,3] hydrogen shift |
| C/N=C(\CCCO)OC.O=C=O | 76.9 ± 0.8 | -4.6 ± 0.8 | loss of carbon dioxide |
| C=N/C(=C\CCO)OC.O=CO | 77.2 ± 0.9 | 36.7 ± 0.8 | loss of formic acid |
| C=C(/N=C\C(=O)O)OC.CCO | 88.5 ± 0.8 | 40.1 ± 0.8 | loss of ethanol |

CC1(Cl)NCCCO1

| product | barrier (kcal/mol) | reaction energy (kcal/mol) | kind |
|---|---|---|---|
| CC1=NCCCO1.Cl | 9.4 ± 0.6 | 10.4 ± 0.6 | loss of hydrogen chloride |
| C=C1NCCCO1.Cl | 22.3 ± 0.6 | 25.6 ± 0.6 | loss of hydrogen chloride |
| CC(=O)NCCCCl | 52.7 ± 0.6 | -11.6 ± 0.6 |  |
| CC(=N)OCCCCl | 70.0 ± 0.6 | 4.5 ± 0.6 |  |
| C=C(Cl)NCCCO | 71.9 ± 0.6 | 22.5 ± 0.6 |  |

C/N=C(\CCc1ccccc1)OC

| product | barrier (kcal/mol) | reaction energy (kcal/mol) | kind |
|---|---|---|---|
| C=N[C@@]1(OC)CC[C@@H]2C=CC=C[C@H]21 | 73.2 ± 0.9 | 33.9 ± 0.9 |  |
| C=C/C(=N\C)OC.c1ccccc1 | 90.8 ± 2.2 | 25.4 ± 0.9 |  |

C1=CSNOC1.NCC1=C(Cl)N1

| product | barrier (kcal/mol) | reaction energy (kcal/mol) | kind |
|---|---|---|---|
| NCC1=N[C@@]1(Cl)[C@H]1CCONS1 | 10.6 ± 0.8 | -65.7 ± 0.8 | addition |
| NC[C@@]1([C@@H]2CCONS2)N=C1Cl | 14.4 ± 0.9 | -59.6 ± 0.8 | addition |

CO/C(CC#N)=N\Cc1ccc(Cl)cc1

| product | barrier (kcal/mol) | reaction energy (kcal/mol) | kind |
|---|---|---|---|
| C.N#CCC(=O)/N=C\c1ccc(Cl)cc1 | 67.9 ± 1.1 | -4.7 ± 1.1 | loss of methane |